Computed reactions, easiest found (gas phase, electronic energies; products apart; closed-shell steps only)

# CC#CCCCC(F)(F)F

| product | barrier (kcal/mol) | reaction energy (kcal/mol) |
|---|---|---|
| C=C=CC.C=CC(F)(F)F | 60.4 ± 0.7 | 30.9 ± 0.7 |
| CC#CCCC=C(F)F.F | 73.8 ± 0.7 | 31.6 ± 0.7 |
| FC(F)(F)CCCC1=CC1 | 79.8 ± 0.7 | 22.2 ± 0.7 |
| CC#CCCC(F)(F)CF | 113.4 ± 0.7 | 12.6 ± 0.7 |

---

# COCCC[Si](C)(C)C

| product | barrier (kcal/mol) | reaction energy (kcal/mol) |
|---|---|---|
| C=CC[Si](C)(C)C.CO | 72.8 ± 0.6 | 15.0 ± 0.6 |
| C1CC1.CO[Si](C)(C)C | 91.3 ± 0.7 | -2.7 ± 0.6 |
| CO.C[Si](C)(C)C1CC1 | 95.0 ± 0.7 | 21.4 ± 0.6 |
| CC[Si](C)(C)CCCO | 103.4 ± 2.1 | -6.5 ± 0.6 |